Lowest calculated barriers found (gas phase, electronic energies; products apart; closed-shell steps only)

{"reactant": "C=C/C(CO)=[NH+]\\[BH-]1CON=C1F", "reactions_kj_mol": [{"product": "C=CC(CO)NB1CON=C1F", "barrier": 221, "reaction_energy": -88, "error": 4}]}

{"reactant": "CSCC(C)(C)C1(C)CCO1", "reactions_kj_mol": [{"product": "C=C(CCO)C(C)(C)CSC", "barrier": 251, "reaction_energy": -12, "error": 3}, {"product": "C=C(C)C(C)(C)CSC.C=O", "barrier": 261, "reaction_energy": 62, "error": 3, "type": "retro-[2+2] cycloaddition"}, {"product": "C=C.CSCC(C)(C)C(C)=O", "barrier": 272, "reaction_energy": 16, "error": 3, "type": "retro-[2+2] cycloaddition"}, {"product": "CSCC(C)(C)/C(C)=C/CO", "barrier": 395, "reaction_energy": -12, "error": 3}]}

{"reactant": "F[C@@]12C[C@@H]1C=N2", "reactions_kj_mol": [{"product": "FC1=NC=CC1", "barrier": 98, "reaction_energy": -225, "error": 9, "type": "ring opening"}, {"product": "FC1=N[C@H]2C[C@@H]12", "barrier": 131, "reaction_energy": -46, "error": 2, "type": "[1,3] shift of a group"}, {"product": "C=C(F)C1C=N1", "barrier": 200, "reaction_energy": -44, "error": 9}, {"product": "[C-]#[N+]C1(F)CC1", "barrier": 290, "reaction_energy": -78, "error": 2}, {"product": "FC1=NCC=C1", "barrier": 310, "reaction_energy": -237, "error": 2}]}